Calculated reactions, lowest barriers found (gas phase, no zero-point energy; products apart; closed-shell steps only; from a machine-learned potential, ±2 kJ/mol)

reaction, barrier, reaction energy (kJ/mol)
COC(C)CNS>>C=CCNS.CO,303,78
COC(C)CNS>>C/C=C/NS.CO,303,61